Computed reactions and their energies (electronic energies, gas phase; products apart; ±3 kJ/mol)

# CN1CC(C(=O)Br)CO1

| product | reaction energy (kJ/mol) |
|---|---|
| Br.CN1CC(=C=O)CO1 | 140 |
| C=NCC(CO)C(=O)Br | -105 |
| CNCC(C=O)C(=O)Br | -115 |
| C=C(CN(C)O)C(=O)Br | 41 |
| CN1CC(Br)CO1.[C-]#[O+] | 45 |
| CN1C/C(=C(\O)Br)CO1 | 78 |